Loss of acetaldehyde, calculated (gas phase, no zero-point energy; products apart; closed-shell steps only; machine-learned potential)

(barrier, reaction energy; kcal/mol)
- C=CON(C)CC(=N)O → C/N=C/C(=N)O.CC=O: 29.1 ± 0.7, -28.3 ± 0.6
- C=COC(=C=C(C)C)CN=O → CC(C)=C=C=CN=O.CC=O: 49.2 ± 0.8, 7.9 ± 0.8
- CC(=O)NCO[SiH2]OC(C)=O → CC1=[NH+]CO[SiH]([O-])O1.CC=O: 56.9 ± 0.8, 24.9 ± 0.8
- CO[Si](C)(C)C=O → C/[O+]=[Si-]\C.CC=O: 64.7 ± 0.5, 44.3 ± 0.5
- CC(=O)OCO[SiH2]OC(C)=O → CC(=O)O[SiH2]OC=O.CC=O: 65.3 ± 0.8, 16.7 ± 0.8
- CO[SiH2]CC(C)=O → C=[SiH]OC.CC=O: 69.7 ± 0.5, 50.9 ± 0.5
- CCO[SiH2]S(C)(=O)=O → CC=O.CS(=O)(=O)[SiH3]: 72.8 ± 0.6, 45.2 ± 0.6
- OCCO[SiH3] → CC=O.O[SiH3]: 75.7 ± 0.4, 1.4 ± 0.3
- CCO[SiH3] → CC=O.[SiH4]: 76.0 ± 0.3, 40.7 ± 0.3
- CC(=O)N[SiH2]OCOC(F)(F)F → CC=O.N=[SiH]OCOC(F)(F)F: 76.5 ± 0.8, 60.4 ± 0.8
- C=C(N=C=O)C(C)O → C=C=NC=O.CC=O: 79.3 ± 0.6, 42.7 ± 0.6
- C[C@H]1CCO[C@@](O)(N=O)O1 → CC=O.OC1=NOCCO1: 89.5 ± 2.1, 6.6 ± 0.7